[3+2] cycloaddition, calculated (gas phase, no zero-point energy; relative to separate molecules)

(barrier, reaction energy; kJ/mol)
[N-]=[N+]=NCc1ccncc1.c1ccoc1 | C1=C[C@H]2[C@H](N=NN2Cc2ccncc2)O1 | 118 ± 4 | -51 ± 4
[N-]=[N+]=N.[N-]=[N+]=NCc1ccc(N)cc1 | [N-]=[N+]=NCC1=C[C@H]2N=NN[C@@]2(N)C=C1 | 173 ± 4 | 37 ± 4
C=P.CN=[N+]=[N-] | CN1CPN=N1 | 34 ± 2 | -140 ± 2
CN=[N+]=[N-].Nc1ccccc1 | CN1N=N[C@H]2C=CC(N)=C[C@H]21 | 137 ± 3 | 19 ± 3